Computed reactions and their energies (electronic energies, gas phase; reactants and products apart; closed-shell steps only)

product, reaction energy (kcal/mol)

CONC1CPN(S)O1
CONC(O)C[PH]#[N+][S-]	-11.6 ± 2.1
CO/N=C/CPN(O)S	2.7 ± 0.6
CO.N=C1CPN(S)O1	-27.8 ± 0.7  (loss of methanol)


C=C1CC1C=O.CSC(=O)CCl
CS/C(=C/Cl)O[C@]1(C)C[C@@H]1C=O	-7.8 ± 0.8  (addition)
CS/C(=C/Cl)OC[C@H]1C[C@H]1C=O	-7.1 ± 0.8  (addition)
CS[C@](O)(CCl)CC1=C[C@@H]1C=O	1.5 ± 0.8  (addition)
CSC(CCl)OCC1=C(C=O)C1	20.9 ± 0.8  (addition)


N#CC[C@H]1C[C@H]1O
N=C1C[C@H]2C[C@H]2O1	-2.4 ± 0.5
N#CCCCC=O	-19.1 ± 0.5


C=C(C)/C(CC)=C(\C)CC
C=C(CC)C(CC)=C(C)C	-0.1 ± 0.4  ([1,5] hydrogen shift)